Easiest reactions found, calculated (gas phase, electronic energies; reactants and products apart; from a machine-learned potential)

Start: FC1=C2OCC2C1

| product | reaction energy (kcal/mol) | barrier (kcal/mol) |
|---|---|---|
| C=CCC(F)=C=O | -45 ± 1 | 18 ± 1 |
| C=C(F)C1=CCO1 | -40 ± 1 | 24 ± 1 |
| F[C@H]1C[C@@H]2[CH-][O+]=C12 | 12 ± 1 | 54 ± 1 |

Start: O=C1C=C(c2ccc(F)cc2)C(=O)O1.S

| product | reaction energy (kcal/mol) | barrier (kcal/mol) |
|---|---|---|
| O=C1OC(O)(S)C=C1c1ccc(F)cc1 | 0 ± 1 | 37 ± 1 |
| O=C(S)/C=C(\C(=O)O)c1ccc(F)cc1 | -1 ± 1 | 45 ± 1 |
| O=C1C=C([C@@]2(S)C=C[C@@H](F)C=C2)C(=O)O1 | 19 ± 1 | 57 ± 1 |

Start: O=N[C@H](O)[C@H]1NC1=S

| product | reaction energy (kcal/mol) | barrier (kcal/mol) |
|---|---|---|
| N=C1S[C@H]1[C@@H](O)N=O | -13 ± 1 | 30 ± 1 |
| NC=C=S.O=CN=O | 15 ± 2 | 42 ± 2 |
| N=O.O=CC1NC1=S | 20 ± 1 | 45 ± 1 |
| O=[NH+]C(O)C1=C([S-])N1 | 29 ± 1 | 52 ± 1 |
| O/C=N/OSC1=CN1 | 41 ± 1 | 60 ± 1 |
| O=N[C@H](O)[C@H]1N=C1S | 3 ± 1 | 63 ± 1 |